Lowest calculated barriers found (gas phase, electronic energies; products apart)

Start: C=C(CO)CN(C)C1NCO1
- C=C(CO)CN(C)C=N.C=O: Ea = 70 ± 3 kJ/mol, energy change -7 ± 3 kJ/mol
- C=C(CO)CN(C)C=O.C=N: Ea = 135 ± 3 kJ/mol, energy change -54 ± 3 kJ/mol
- C.C=C(/C=N/C1NCO1)CO: Ea = 374 ± 9 kJ/mol, energy change 16 ± 3 kJ/mol

Start: C/C(F)=C1\NC1Br
- C[C@@]1(F)C(=N)[C@H]1Br: Ea = 162 ± 9 kJ/mol, energy change -14 ± 2 kJ/mol
- Br.C/C(F)=C1C=N/1: Ea = 200 ± 2 kJ/mol, energy change 111 ± 2 kJ/mol
- C/C(F)=C(/Br)C=N: Ea = 242 ± 2 kJ/mol, energy change -118 ± 2 kJ/mol
- C/C(F)=C/N=C/Br: Ea = 263 ± 2 kJ/mol, energy change -104 ± 2 kJ/mol
- CC(F)=C=NCBr: Ea = 269 ± 9 kJ/mol, energy change -36 ± 2 kJ/mol
- C/C(F)=C\N=C\Br: Ea = 277 ± 2 kJ/mol, energy change -112 ± 2 kJ/mol